Loss of hydrogen bromide, calculated barrier and reaction energy (gas phase, electronic energies; reactants and products apart; closed-shell steps only; ±0.7 kcal/mol)

(barrier, reaction energy; kcal/mol)
CN1C[C@@H](Br)[C@@H](P(C)C#N)S1>>Br.CN1C=CC(P(C)C#N)S1  61.6  15.3
C[C@@H]1CCC[C@H](CBr)[C@@]1(O)P>>Br.C=C1CCC[C@@H](C)[C@]1(O)P  60.9  19.4
BrC1CCCN1.S=C1C=C(Br)N1>>Br.C1=NCCC1.S=C1CC(Br)=N1  15.1  10.2
CC(Cl)(Br)CCON>>Br.C=C(Cl)CCON  50.2  19.1
CSC(=N)C(C)(Br)CCCl>>Br.C=C(CCCl)C(=N)SC  52.9  20.7
O=C(F)[C@@]1(Br)OCNS[C@H]1F>>Br.O=C(F)C1=C(F)SNCO1  54.5  20.1
C[C@@H]([SiH3])[C@@](C)(O)Br>>Br.CC(=O)C(C)[SiH3]  19.6  7.3
O[C@@H]1O[C@H]1CNBr>>Br.N=C[C@@H]1O[C@H]1O  60.7  -5.7
BrC1CCCN1.S=C1C=C(Br)N1>>Br.C1=NCCC1.C=C(Br)N=C=S  36.4  -10.0
CC(Cl)(Br)CCON>>Br.C/C(Cl)=C/CON  48.4  18.1
FC1(CCBr)CCC=NC1>>Br.C=CC1(F)CCC=NC1  63.0  21.5
CC(C)(/C=C/Br)CN>>Br.C#CC(C)(C)CN  69.8  30.1